Computed activation energies (gas phase, electronic energies; ±2 kJ/mol)

**CCC1(N)C=NN1**
- CC/C(N)=C\N=N: barrier 78 kJ/mol
- CC/C(N)=C/N=N: barrier 130 kJ/mol
- CCC1([NH3+])C=N[N-]1: barrier 241 kJ/mol
- [C-]#[N+]NC(N)CC: barrier 296 kJ/mol
- CC[C@@]12NN[C@@H]1N2: barrier 341 kJ/mol